Isomers, calculated energies in kJ/mol (electronic energies, gas phase; best shapes found)

| isomer | energy |
|---|---|
| CCC1CC(=O)SCO1 | 0 |
| CCC(CC=S)OC=O | 28 ± 3 |
| CCC1CC(=S)OCO1 | 41 ± 3 |
| CC/C=C/C(=S)OCO | 51 ± 3 |
| CCC1C=C(S)OCO1 | 76 ± 3 |
| CCC(C=C=S)OCO | 135 ± 3 |
| C=C(S)OCO/C=C\C | 177 ± 3 |

---

| isomer | energy |
|---|---|
| CC1(Cl)COC(C)(C)O1 | 0 |
| C[C@H]1COC[C@](C)(Cl)O1 | 32 ± 3 |
| CC(=O)COCC(C)Cl | 55 ± 3 |
| C/C=C/OCC(C)(O)Cl | 77 ± 3 |
| C=CCOCC(C)(O)Cl | 98 ± 3 |
| C/C(Cl)=C/OCC(C)O | 101 ± 3 |
| C=C(Cl)COCC(C)O | 115 ± 3 |

---

| isomer | energy |
|---|---|
| C=C1C=C(C)OC1(C)O | 0 |
| C=C(/C=C/C)OC(C)=O | 14 ± 2 |
| C=C=CC(C)OC(C)=O | 65 ± 2 |
| C=C=CC(C)OC(=C)O | 179 ± 2 |

---

| isomer | energy |
|---|---|
| S=C1CSCN1 | 0 |
| N=C1CSCS1 | 18 ± 2 |
| N#CCSCS | 44 ± 2 |
| CSCSC#N | 58 ± 2 |
| N=CCSC=S | 82 ± 2 |
| C=C(N)SC=S | 90 ± 2 |
| N=C=CSCS | 150 ± 2 |

---

| isomer | energy |
|---|---|
| C/C=N\C(S)=C=C=O | 0 |
| CC1N=C1C(S)=C=O | 33 ± 2 |
| C/C=C(/C=C=O)N=S | 34 ± 9 |
| CC1C(C=C=O)=[N+]1[S-] | 109 ± 2 |
| CC1C(=C=C=O)N1S | 140 ± 2 |
| CC1OC#C/C1=N\S | 341 ± 2 |

---

| isomer | energy |
|---|---|
| C=C1CC(O)BCC1=O | 0 |
| CC12C[BH-]1C(=[OH+])CC2=O | 3 ± 3 |
| C=C1C=C([BH2-][OH2+])CC1=O | 7 ± 3 |
| BC1(O)CC(=C)C(=O)C1 | 52 ± 3 |
| B[C@]12CC(=O)[C@](C)(C1)O2 | 111 ± 3 |
| CC1=C2CC(O)(BO2)C1 | 136 ± 3 |
| B[C@]12CC(=C)[C@](O)(C1)O2 | 154 ± 3 |
| OC1=C2CBC(O)(C1)C2 | 196 ± 3 |

---

| isomer | energy |
|---|---|
| CC1=CC(F)O1 | 0 |
| CC#CC(O)F | 1 ± 2 |
| CC(F)=C=CO | 22 ± 2 |
| CC(O)=C=CF | 22 ± 2 |

---

| isomer | energy |
|---|---|
| O=C(S)C(=O)Cl | 0 |
| O=C(Cl)C(O)=S | 13 ± 2 |
| O=C1SC1(O)Cl | 99 ± 2 |

---

| isomer | energy |
|---|---|
| C=NCOC(=O)C(=O)OC#N | 0 |
| O=C=NC(=O)C(=O)ON1CC1 | 61 ± 3 |
| N#COC(=O)C(=O)ON1CC1 | 183 ± 3 |

---

| isomer | energy |
|---|---|
| C[C@H]1OCN[C@]1(O)N=O | 0 |
| CC(OCN)C(=O)N=O | 51 ± 9 |
| CC1(OCN)O/C1=N/O | 66 ± 9 |
| C/C(OCN)=C(\[O-])[NH+]=O | 93 ± 9 |
| CC(OCN)[N+]([O-])=C=O | 110 ± 9 |